[2+2] cycloaddition, calculated barrier and reaction energy (gas phase, no zero-point energy; relative to separate molecules; closed-shell steps only; from a machine-learned potential)

barrier, reaction energy in eV
C=C=CC(F)F.C=P(C)(C)C → C=C1CP(C)(C)(C)C1C(F)F: 0.45 ± 0.03, -1.18 ± 0.03
C1=CCC=C1.C=C=CO → C=C1[C@@H](O)[C@@H]2CC=C[C@H]12: 1.43 ± 0.09, -1.39 ± 0.02
C=C=CN.C=P(C)(C)C → C=C1C(N)CP1(C)(C)C: 1.02 ± 0.03, -0.93 ± 0.03
C=C=C.C=CC(=C)C → C=CC1(C)CC(=C)C1: 1.55 ± 0.09, -1.22 ± 0.02
C=C=CC(=O)O.C=CN(C)C → CN(C)C1CC/C1=C\C(=O)O: 1.71 ± 0.09, -1.30 ± 0.03
C=C=CS(C)(=O)=O.C=P → CS(=O)(=O)C=C1CPC1: 0.85 ± 0.03, -1.96 ± 0.03
C=C=CO.C=P(C)(C)C → CP1(C)(C)CC(=CO)C1: 0.55 ± 0.03, -1.12 ± 0.03
C=C=CCl.O=CO → C=C1[C@@H](O)O[C@@H]1Cl: 2.45 ± 0.09, -0.28 ± 0.02
C=C=C.C=P(C)(C)C → C=C1CCP1(C)(C)C: 1.35 ± 0.02, -0.90 ± 0.02
C=C=COC(C)=O.C=P(C)(C)C → C=C1C(OC(C)=O)CP1(C)(C)C: 0.78 ± 0.04, -1.20 ± 0.04
C=C=CCl.C=P(C)(C)C → C=C1CP(C)(C)(C)C1Cl: 0.59 ± 0.03, -1.31 ± 0.03
C=C/C(N)=C/C.S=C(Cl)C1CS1 → C=C[C@@]1(N)S[C@](Cl)([C@@H]2CS2)[C@@H]1C: 0.90 ± 0.04, -0.99 ± 0.04